Calculated start, saddle point and product (gas phase, no zero-point energy; ±3 kJ/mol)

N[C@]1(Cl)/C(=C/S)[C@H]1NS → Cl.NC1=C(C=S)C1NS (loss of hydrogen chloride)

Start (Å)
N 1.379 -0.581 1.824
C 0.990 -0.374 0.489
Cl 2.011 -1.137 -0.782
C 0.319 0.864 0.100
C 0.424 2.116 -0.315
S -0.904 3.084 -0.912
C -0.521 -0.334 0.175
N -1.095 -0.857 -1.026
S -1.258 -2.568 -1.033
H 2.245 -0.113 2.045
H 1.466 -1.565 2.036
H 1.375 2.632 -0.311
H -1.828 2.120 -0.816
H -1.140 -0.477 1.052
H -0.565 -0.572 -1.838
H -2.598 -2.598 -1.014

Saddle point (Å), 105 kJ/mol above the start
N 1.734 -0.693 1.720
C 1.001 -0.191 0.687
Cl 1.952 -0.976 -1.136
C 0.282 0.981 0.479
C 0.130 2.154 -0.220
S -1.299 2.524 -1.015
C -0.477 -0.273 0.418
N -0.903 -0.595 -0.969
S -2.027 -1.922 -1.190
H 2.563 -0.157 1.922
H 1.933 -1.678 1.636
H 0.979 2.827 -0.301
H -1.292 0.305 -1.343
H -1.193 -0.603 1.162
H -0.013 -0.821 -1.477
H -3.069 -1.241 -0.699

Product (Å), 36 kJ/mol from the start
N 1.777 -0.554 1.391
C 0.721 0.075 0.868
Cl 1.904 -1.858 -1.813
C 0.071 1.158 0.473
C -0.038 2.544 0.220
S -1.327 3.224 -0.519
C -0.658 -0.130 0.367
N -0.853 -0.713 -0.964
S -1.709 -2.196 -0.996
H 2.649 -0.056 1.426
H 1.852 -1.541 1.209
H 0.798 3.163 0.537
H -1.290 -0.036 -1.578
H -1.462 -0.362 1.063
H 0.743 -1.282 -1.560
H -2.874 -1.800 -0.451

Changing bonds at start, saddle and product (Å; atoms numbered as listed): C2–Cl3 1.80, 2.20, 3.51; S6–H13 1.34, 2.24, 3.43; N8–H15 1.01, 1.05, 1.80; Cl3–H15 2.84, 2.00, 1.32; N8–H13 3.07, 1.05, 1.01